Computed activation energies (gas phase, electronic energies; closed-shell steps only; machine-learned potential)

product, barrier (kcal/mol)

C/N=C/C(N)CC#N
C/N=C/C=N.C=C=N	54.4 ± 0.6
C/N=[C-]/C([NH3+])CC#N	65.3 ± 0.6  ([1,3] hydrogen shift)
CN/C=C(/N)CC#N	67.6 ± 0.6  ([1,3] hydrogen shift)
C/N=C/C=N.CC#N	69.7 ± 0.6
C=C=N.CN=C=CN	82.3 ± 0.6
C/N=C/C1CC(=N)N1	91.0 ± 0.6
COC(=C=C=O)SNN
COC(=S)C=C=O.N=N	18.5 ± 0.6
C=O.NNSC#CC=O	61.0 ± 0.6  (loss of formaldehyde)
O=C=C(F)C1CC=N1
C=C/N=C/C(F)=C=O	28.9 ± 0.6  (ring opening)
C=C/N=C\C(F)=C=O	35.5 ± 0.6  (ring opening)
O=C1N=CCC=C1F	43.2 ± 2.1  ([1,3] shift of a group)
O=C1[C@@H](F)[C@@H]2C=CN12	57.9 ± 0.6
FC#COC1CC=N1	66.3 ± 0.6  ([3,3] sigmatropic shift)
O=C(S)Br
Br.O=C=S	25.3 ± 0.3  (loss of hydrogen bromide)
OC(=S)Br	38.1 ± 0.3  ([1,3] hydrogen shift)
O=CSBr	46.9 ± 0.3
SBr.[C-]#[O+]	65.9 ± 2.1  (loss of carbon monoxide)
CC1C=C=C(N)OC1
CC1C=CC(=N)OC1	24.6 ± 0.6  ([1,3] hydrogen shift)
C/C=C/C#CN.C=O	44.7 ± 0.6  (retro-[4+2] cycloaddition)
CC(C=O)CC#CN	57.1 ± 0.6
C=C1CC1/C(C)=C(\Br)C=O
C=C1CC1C(=C)/C(Br)=C\O	31.3 ± 0.7  ([1,5] hydrogen shift)
C=C1C=C(C)C(Br)(C=O)C1	44.5 ± 2.2  ([3,3] sigmatropic shift)
C#CC/C=C(\C)C(Br)C=O	52.7 ± 0.7
C=C(C)/C=C(\C)C(Br)=C=O	76.7 ± 0.7
C=C1C/C1=C(C)/C(Br)=C/O	90.4 ± 0.7  ([1,5] hydrogen shift)
C=C(BO)C(C)O
C=CC(=C)BO.O	65.2 ± 0.5  (loss of water)
C[C@@H]1O[C@]1(C)BO	68.1 ± 0.5
C[C@@H](O)[C@]1(C)BO1	70.2 ± 0.5
C[C@@H]1O[C@@]1(C)BO	71.3 ± 0.5
C=CBO.CC=O	88.0 ± 0.5  (loss of acetaldehyde)
C=C(BO)C(C)=O.[H][H]	90.1 ± 0.5  (loss of hydrogen)
C.C=C(BO)C=O	90.2 ± 0.6  (loss of methane)
C[C@@H]1N=C(Br)[C@@](C)(CO)CO1
C=O.CC1=C(Br)NC(C)OC1	47.2 ± 0.8  (loss of formaldehyde)
C/C=N\C(Br)=C(\C)CO.C=O	64.4 ± 0.8  (retro-[4+2] cycloaddition)
C[C@@H]1N[C@@]2(Br)OC[C@@]2(C)CO1	67.0 ± 0.8
C=C/N=C(/Br)C(C)(CO)CO	67.8 ± 0.8
C=O.C[C@@H]1N=C(Br)[C@H](C)CO1	96.5 ± 0.8  (loss of formaldehyde)
[BH3-]N=C=[NH2+]
BN[C]N	36.0 ± 0.3  ([1,2] hydrogen shift)
BN=C=N.[H][H]	40.0 ± 0.3  (loss of hydrogen)
BNC=N	84.3 ± 0.4
CC[C@@H](O)[C@@H](F)Cl
CC[C@H](Cl)[C@@H](O)F	64.1 ± 0.5
CCC(=O)CF.Cl	65.3 ± 0.5  (loss of hydrogen chloride)
CC/C(O)=C\F.Cl	67.4 ± 0.5  (loss of hydrogen chloride)
CC/C(O)=C/Cl.F	70.4 ± 0.5  (loss of hydrogen fluoride)
C/C=C/C(F)Cl.O	76.0 ± 0.5  (loss of water)
CC/C=C(\F)Cl.O	79.4 ± 0.5  (loss of water)
OC1CN=C1C(=S)Cl
C=N/C(=C/O)C(=S)Cl	30.3 ± 0.6  (ring opening)
O=CCN=C=C(S)Cl	39.8 ± 0.6
C=N/C(=C\O)C(=S)Cl	43.9 ± 0.6  (ring opening)
OC1C=N/C1=C(/S)Cl	68.8 ± 0.6  ([1,5] hydrogen shift)
S=C(Cl)[C@@]12NC[C@@H]1O2	78.4 ± 0.6
COCC1=CCC=C(C)S1
C=C1CCC=C(C)S1.C=O	51.2 ± 0.7  (loss of formaldehyde)
C#CCOC.C=CC(C)=S	74.6 ± 0.7  (retro-[4+2] cycloaddition)
C=C1S[C@@H](COC)[C@H]2C[C@@H]12	81.3 ± 0.7